Loss of acetone, calculated (gas phase, no zero-point energy; products apart; closed-shell steps only; from a machine-learned potential)

barrier, reaction energy in kcal/mol
- C=CNC(C)(C)O → CC(C)=O.CC=N: 33.8 ± 0.5, 6.2 ± 0.5
- C=CNC(C)(C)O → C=CN.CC(C)=O: 44.4 ± 0.5, 9.2 ± 0.5
- C=C=C(N)C(C)(C)O → CC#CN.CC(C)=O: 46.2 ± 0.6, 13.8 ± 0.6
- C=NOSOC(C)(C)F → C=NOSF.CC(C)=O: 56.4 ± 0.6, 14.9 ± 0.6
- C=C=C(N)C(C)(C)O → C=C=CN.CC(C)=O: 82.5 ± 0.6, 14.2 ± 0.6
- CC(C)OC(F)C(C)C → CC(C)=O.CC(C)CF: 118.6 ± 2.1, 10.4 ± 0.6